Calculated start, saddle point and product (gas phase, electronic energies; from a machine-learned potential, ±3 kJ/mol)

CCC(=O)C(C)(F)CBO → C=C(C)C(=O)CC.OBF

22
reactant, positions in Å
C -0.858 0.385 -3.194
C -0.736 0.481 -1.684
C 0.422 -0.334 -1.145
O 1.077 -1.061 -1.851
C 0.742 -0.188 0.347
C 1.404 1.156 0.604
F 1.679 -1.169 0.661
C -0.482 -0.446 1.218
B -0.105 -0.726 2.720
O -0.798 -1.690 3.367
H -1.010 -0.646 -3.501
H 0.049 0.739 -3.679
H -1.698 0.981 -3.546
H -1.647 0.125 -1.197
H -0.615 1.517 -1.362
H 2.288 1.254 -0.024
H 0.721 1.975 0.389
H 1.706 1.220 1.647
H -1.051 -1.290 0.823
H -1.141 0.428 1.178
H 0.733 -0.107 3.306
H -0.528 -1.794 4.280

22
transition state, 104 kJ/mol above the reactant
C -0.870 -0.047 -3.186
C -0.926 0.290 -1.708
C 0.236 -0.305 -0.940
O 0.999 -1.109 -1.405
C 0.385 0.297 0.450
C 1.375 1.409 0.519
F 1.414 -1.034 1.217
C -0.645 0.181 1.419
B 0.384 -0.850 2.353
O -0.241 -2.059 2.649
H -0.900 -1.123 -3.335
H 0.052 0.320 -3.633
H -1.711 0.402 -3.709
H -1.844 -0.081 -1.246
H -0.934 1.370 -1.539
H 2.308 1.126 0.041
H 0.946 2.263 -0.013
H 1.547 1.696 1.553
H -1.528 -0.370 1.120
H -0.842 1.071 2.004
H 0.928 -0.245 3.239
H 0.019 -2.392 3.505

22
product, -112 kJ/mol relative to the reactant
C -0.839 -0.901 -2.751
C -0.961 -0.233 -1.393
C 0.289 0.531 -1.015
O 1.247 0.585 -1.760
C 0.352 1.233 0.306
C 1.684 1.815 0.664
F 1.197 -1.767 0.832
C -0.722 1.328 1.098
B 0.501 -1.600 1.943
O -0.763 -2.072 1.944
H 0.010 -1.579 -2.769
H -0.684 -0.162 -3.535
H -1.742 -1.465 -2.979
H -1.156 -0.970 -0.610
H -1.806 0.460 -1.375
H 2.442 1.032 0.686
H 2.000 2.534 -0.090
H 1.643 2.304 1.634
H -1.675 0.900 0.826
H -0.667 1.852 2.043
H 1.009 -1.076 2.880
H -1.207 -1.932 2.779

Changing bonds at start, saddle and product (Å; atoms numbered as listed): C5–F7 1.39, 1.85, 3.16; C8–B9 1.57, 1.73, 3.28; F7–B9 2.76, 1.54, 1.32


CCNC(=C=O)SC → CC[NH+]=C=C([O-])SC ([1,2] shift of a group)

17
reactant, positions in Å
C -1.764 0.629 1.864
C -0.837 0.423 0.683
N -0.087 -0.820 0.847
C 0.817 -1.117 -0.204
C 0.669 -2.265 -0.855
O 0.559 -3.264 -1.432
S 2.196 -0.166 -0.735
C 1.483 0.934 -1.985
H -2.457 -0.206 1.955
H -1.198 0.705 2.792
H -2.336 1.547 1.746
H -1.408 0.337 -0.241
H -0.170 1.287 0.579
H 0.393 -0.820 1.739
H 0.813 1.664 -1.537
H 0.957 0.351 -2.735
H 2.319 1.450 -2.454

17
transition state, 107 kJ/mol above the reactant
C -1.910 -0.100 1.662
C -0.697 0.599 1.072
N 0.536 -0.149 1.297
C 1.108 -0.963 0.419
C 0.676 -1.464 -0.759
O 0.031 -2.168 -1.470
S 2.259 -0.359 -1.240
C 1.359 0.774 -2.338
H -2.035 -1.084 1.212
H -1.793 -0.228 2.738
H -2.812 0.483 1.482
H -0.812 0.716 -0.005
H -0.580 1.595 1.502
H 1.035 0.025 2.152
H 0.952 1.612 -1.777
H 0.564 0.233 -2.849
H 2.069 1.150 -3.072

17
product, +50 kJ/mol relative to the reactant
C -1.752 0.303 1.691
C -0.319 0.773 1.513
N 0.631 -0.336 1.702
C 1.133 -1.135 0.811
C 0.706 -0.869 -0.566
O -0.333 -1.282 -1.047
S 1.939 0.001 -1.513
C 1.030 0.098 -3.064
H -1.988 -0.453 0.946
H -1.903 -0.121 2.683
H -2.435 1.143 1.573
H -0.157 1.172 0.515
H -0.064 1.548 2.235
H 0.873 -0.526 2.665
H 0.167 0.750 -2.965
H 0.705 -0.896 -3.352
H 1.718 0.500 -3.801

Bond lengths, start to saddle to product (Å; atoms in order): C4–S7 1.76, 2.11, 2.71; C5–S7 2.60, 1.99, 1.78


C[C@@H]1C(=N)[C@@H]2CC=N[C@]12Br → C/C=C1\N[C@H]2C[C@@H]1C(Br)=N2 ([3,3] sigmatropic shift)

19
reactant, positions in Å
C 0.621 -2.188 0.629
C -0.473 -1.286 0.112
C -0.233 -0.478 -1.150
N 0.378 -0.791 -2.211
C -0.840 0.799 -0.564
C 0.097 1.988 -0.432
C 0.826 1.629 0.842
N 0.392 0.629 1.504
C -0.754 0.071 0.808
Br -2.294 0.126 1.975
H 0.352 -2.599 1.601
H 0.775 -3.008 -0.069
H 1.557 -1.642 0.732
H -1.419 -1.823 0.016
H 0.412 -0.002 -2.858
H -1.842 1.018 -0.925
H -0.428 2.938 -0.317
H 0.784 2.089 -1.272
H 1.684 2.183 1.204

19
transition state, 199 kJ/mol above the reactant
C 0.249 -2.878 -0.144
C -0.489 -1.591 -0.101
C 0.031 -0.398 -0.581
N 1.295 -0.278 -0.920
C -0.866 0.844 -0.316
C -0.019 2.091 -0.532
C 0.919 1.901 0.631
N 0.329 1.294 1.657
C -0.800 0.770 1.180
Br -2.174 0.231 2.322
H 0.087 -3.436 0.778
H -0.105 -3.506 -0.964
H 1.312 -2.697 -0.287
H -1.520 -1.597 0.231
H 1.471 0.581 -1.429
H -1.851 0.815 -0.767
H -0.617 2.993 -0.375
H 0.451 2.163 -1.510
H 1.893 2.350 0.748

19
product, +5 kJ/mol relative to the reactant
C 0.481 -2.689 -0.882
C -0.496 -1.588 -0.617
C -0.158 -0.378 -0.173
N 1.144 0.097 0.149
C -1.086 0.786 0.132
C -0.220 1.951 -0.392
C 0.945 1.511 0.507
N 0.319 1.486 1.864
C -0.845 1.049 1.609
Br -2.120 0.648 2.923
H 0.184 -3.602 -0.365
H 0.542 -2.927 -1.945
H 1.477 -2.423 -0.534
H -1.546 -1.777 -0.795
H 1.833 -0.045 -0.575
H -2.113 0.672 -0.189
H -0.620 2.930 -0.140
H 0.007 1.877 -1.454
H 1.869 2.074 0.500

Changing bonds at start, saddle and product (Å; atoms numbered as listed): C2–C9 1.55, 2.70, 3.47; N4–C7 3.92, 2.70, 1.47